Isomers by computed energy, kJ/mol (gas phase, no zero-point energy; best shapes found)

CC(=O)OC/C=C\C=N  0
C=C/C(=C\N)OC(C)=O  5 ± 3
CC(=O)OCC=C=CN  67 ± 3
C=C([O-])OC/C=C/C=[NH2+]  217 ± 9